Computed activation energies (electronic energies, gas phase)

**C=C(O)OC(F)C#CC**

| product | barrier (kcal/mol) | kind |
|---|---|---|
| CC(=C=CF)CC(=O)O | 25.2 ± 0.7 | [3,3] sigmatropic shift |
| C=C=O.CC#CC(O)F | 47.3 ± 0.7 | loss of ketene |
| CC#CC(F)OC(C)=O | 50.2 ± 0.6 | [1,3] hydrogen shift |
| C=C(O)OC=C=C(C)F | 59.3 ± 0.7 | [1,3] shift of a group |

* * *

**BrC1COCCS1**

| product | barrier (kcal/mol) | kind |
|---|---|---|
| Br.C1=CSCCO1 | 41.2 ± 0.5 | loss of hydrogen bromide |
| C=CSC(Br)CO | 76.9 ± 0.5 |  |
| C=COCC(S)Br | 78.1 ± 2.1 |  |
| C=C(Br)SCCO | 85.7 ± 0.5 |  |
| C[C@@H]1OC[C@@H](Br)S1 | 85.9 ± 0.5 |  |
| CC1(Br)OCCS1 | 106.2 ± 0.5 |  |
| BrCC1OCCS1 | 109.1 ± 0.5 |  |